Lowest calculated barriers found (gas phase, electronic energies; products apart; machine-learned potential, ±0.6 kcal/mol)

From O=Cn1ncnc1F
1. O=Cn1cnc(F)n1; ΔE -4.0 kcal/mol, barrier 40.6 kcal/mol  ([1,5] shift of a group)
2. O=CC1(F)N=CN=N1; ΔE 37.3 kcal/mol, barrier 48.7 kcal/mol  ([1,5] shift of a group)
3. N=C=N/C(F)=N/C=O; ΔE 10.8 kcal/mol, barrier 79.9 kcal/mol
4. O=CN1NC#[N+][C-]1F; ΔE 54.1 kcal/mol, barrier 84.7 kcal/mol  ([1,2] hydrogen shift)

From OC1(CCl)OCOCS1
1. O=C(CCl)OCOCS; ΔE -3.0 kcal/mol, barrier 40.9 kcal/mol
2. Cl.O=C1CSCOCO1; ΔE 2.5 kcal/mol, barrier 41.1 kcal/mol  (loss of hydrogen chloride)
3. O=C(CCl)SCOCO; ΔE 0.4 kcal/mol, barrier 49.0 kcal/mol
4. CCl.O=C1OCOCS1; ΔE 4.4 kcal/mol, barrier 87.0 kcal/mol  (loss of chloromethane)